Calculated start, saddle point and product (gas phase, electronic energies; machine-learned potential, ±1.8 kJ/mol)

C[BH2-][N+]#CCC → CCC1=[NH+][BH-]1C

16
reactant, positions in Å
C 0.130 -0.361 -0.510
N -0.347 -0.113 0.502
C 0.709 -0.658 -1.816
C 0.060 0.171 -2.923
H 1.779 -0.459 -1.753
H 0.585 -1.724 -1.996
H -1.004 -0.042 -2.994
H 0.526 -0.071 -3.875
H 0.186 1.235 -2.734
C 0.243 0.449 2.946
B -0.981 0.230 1.927
H 0.895 1.277 2.661
H 0.869 -0.439 3.061
H -0.153 0.687 3.935
H -1.638 1.220 1.705
H -1.672 -0.734 2.159

16
transition state, 196 kJ/mol above the reactant
C 0.566 0.661 -0.596
N -0.067 0.529 0.464
C 0.614 -0.466 -1.571
C -0.080 -0.086 -2.876
H 1.660 -0.698 -1.771
H 0.143 -1.360 -1.129
H -1.132 0.137 -2.704
H -0.020 -0.906 -3.590
H 0.385 0.793 -3.315
C 0.155 0.292 3.045
B -0.690 0.593 1.760
H 0.594 1.237 3.382
H 0.980 -0.398 2.869
H -0.454 -0.085 3.863
H -1.820 0.964 1.758
H -0.645 -0.539 0.711

16
product, 39 kJ/mol relative to the reactant
C -0.177 -0.327 0.030
N -0.883 -0.961 0.876
C 0.349 -0.720 -1.296
C -0.137 0.237 -2.384
H 1.439 -0.681 -1.241
H 0.063 -1.750 -1.524
H -1.222 0.207 -2.468
H 0.287 -0.036 -3.347
H 0.154 1.259 -2.152
C 0.634 0.791 2.415
B -0.443 0.612 1.269
H 1.163 1.739 2.286
H 1.384 -0.002 2.432
H 0.168 0.829 3.400
H -1.356 1.382 1.186
H -1.237 -1.910 0.815

Bond lengths, start to saddle to product (Å; atoms in order): B11–H16 1.21, 1.54, 2.68; C1–B11 2.74, 2.67, 1.58; N2–H16 2.21, 1.24, 1.01